Addition, calculated barrier and reaction energy (electronic energies, gas phase; relative to separate molecules; closed-shell steps only)

barrier, reaction energy in eV
C=CN(C)C.CCC(=O)O → CCC(=O)OC(C)N(C)C: 0.52 ± 0.03, -0.73 ± 0.03
C=C(Cl)C(=S)S.O[SiH]1COC1 → C/C(Cl)=C(/S)S[Si]1(O)COC1: 0.71 ± 0.03, -2.00 ± 0.03
C#N.CS(=O)(=O)CC(=O)O → CS(=O)(=O)CC(=O)OC=N: 0.99 ± 0.03, -0.12 ± 0.03
C=CCC(=O)O.[N-]=[N+]=N → CC(CC(=O)O)N=[N+]=[N-]: 1.05 ± 0.03, -0.96 ± 0.03
C=CO.NC(=O)CC(=O)O → CC(O)O/C(N)=C/C(=O)O: 1.37 ± 0.03, -0.44 ± 0.03
C=C/C=C/OC.O=C(O)CC1CC1 → C/C=C/C(OC)OC(=O)CC1CC1: 1.39 ± 0.02, -0.62 ± 0.02
CC#CCSS.O=C(Cl)CCl → C=C=C(CSS)C(O)(Cl)CCl: 1.39 ± 0.03, -0.37 ± 0.03
C/C(O)=C(\N)Cl.CCC(Cl)=C=O → CCC(Cl)C(=O)O/C(C)=C(/N)Cl: 1.52 ± 0.04, -1.58 ± 0.04
CCCC(=O)O.NN → CCCC(O)(O)NN: 1.53 ± 0.02, -0.08 ± 0.02
C=CC=C.CC#CCC(=O)O → C=CC(C)OC(=O)CC#CC: 1.57 ± 0.02, -0.60 ± 0.02
C=CC(=C)C.CC(=O)O → C=C(C)C(C)OC(C)=O: 1.58 ± 0.02, -0.59 ± 0.02
C=COC.O=C(O)CCF → COC(C)O/C(O)=C\CF: 1.75 ± 0.03, +0.20 ± 0.03
CC(C)CC(=O)O.CCO → CCOC(O)(O)CC(C)C: 1.76 ± 0.02, +0.07 ± 0.02
C#N.CC(=O)CCC(=O)O → C/C(=C/CC(=O)O)OC=N: 1.79 ± 0.03, +0.18 ± 0.03
CS.O=C(O)CF → CSC(O)(O)CF: 1.79 ± 0.02, -0.02 ± 0.02
C#CCCC(=O)O.CCO → C=C(CCC(=O)O)OCC: 2.03 ± 0.02, -1.34 ± 0.02
C=CC(=C)OC.CP(C)CC(=O)O → C=CC(COC(=O)CP(C)C)OC: 2.10 ± 0.04, -0.24 ± 0.04
C#CCCC(=O)O.CO → CO/C=C/CCC(=O)O: 2.12 ± 0.02, -1.39 ± 0.02
Nc1ccccc1.O=C(O)CCO → N=C1C=CC=CC1C(O)(O)CCO: 2.25 ± 0.04, +1.11 ± 0.04
CCCC(=O)O.c1ccoc1 → CC[C@@H](C(=O)O)[C@H]1C=CCO1: 2.63 ± 0.02, -0.16 ± 0.02
O=C(O)Cc1ccccc1.O=CO → O=COC1C=CC(CC(=O)O)=CC1: 2.75 ± 0.03, +0.80 ± 0.02
C=COC(=O)Cl.CNCC(C)S → CNC[C@@H](C)S[C@H](C)OC(=O)Cl: 2.87 ± 0.04, -1.13 ± 0.04
CCO.O=C(O)Cc1ccco1 → C[C@@H](O)[C@]1(CC(=O)O)C=CCO1: 2.94 ± 0.02, -0.32 ± 0.02
C=CC(=C)OC.O=C(O)CCF → C=C[C@@](C)(OC)[C@H](F)CC(=O)O: 3.62 ± 0.09, -0.81 ± 0.04
CS.O=C(O)CCO → OCCC(O)(O)CS: 3.66 ± 0.02, -0.04 ± 0.02